Calculated relative energies of isomers, kcal/mol (electronic energies, gas phase; best shapes found; ±0.5 kcal/mol)

CC(C)(N=O)ON  0.0
C/C(C[NH2+][O-])=N\O  4.5
CC1(ON)CN1O  10.8